Calculated reactions (gas phase, no zero-point energy; machine-learned potential, ±0.03 eV)

{
  "reactant": "N[C@@H]1C=NSC[C@@H]1N",
  "reactions_ev": [
    {
      "product": "C=CN.N/C=C/N=S",
      "barrier": 2.09,
      "type": "retro-[4+2] cycloaddition"
    },
    {
      "product": "N[C@H]1CSN=[C-][C@H]1[NH3+]",
      "barrier": 2.92,
      "type": "[1,3] hydrogen shift"
    },
    {
      "product": "N[C@H]1CSN[C@H]2N[C@H]21",
      "barrier": 3.12
    },
    {
      "product": "N[C@@H]1[C@H]2NSC[C@@H]1N2",
      "barrier": 3.15
    }
  ]
}

{
  "reactant": "C=C(S)C(CC)CC(=N)N",
  "reactions_ev": [
    {
      "product": "CC[C@@H]1C[C@@H](N)NCC1=S",
      "barrier": 2.25
    },
    {
      "product": "CC[C@@H]1C[C@H](N)NCC1=S",
      "barrier": 2.27
    },
    {
      "product": "CCC(CC(=N)N)C(C)=S",
      "barrier": 2.45,
      "type": "[1,3] hydrogen shift"
    },
    {
      "product": "C=C(S)C(C=C(N)N)CC",
      "barrier": 2.75,
      "type": "[1,3] hydrogen shift"
    },
    {
      "product": "CC[C@@H]1CC(N)=NC[C@@H]1S",
      "barrier": 3.01
    },
    {
      "product": "CC[C@@H]1CC(=N)NC[C@@H]1S",
      "barrier": 3.02
    }
  ]
}